Easiest reactions found, calculated (gas phase, no zero-point energy; products apart; ±0.4 kcal/mol)

C/N=C/C(=O)O

| product | barrier (kcal/mol) | reaction energy (kcal/mol) |
|---|---|---|
| C/[NH+]=C/C(=O)[O-] | 19.2 | 18.0 |
| C=[NH+]/C=C(/[O-])O | 68.7 | 19.8 |
| CN=C=C(O)O | 77.9 | 47.3 |
| C=NC.O=C=O | 78.7 | -2.3 |
| C=NC=C(O)O | 88.8 | 18.6 |